[R]C(C)N (loss of hydrogen): calculated barriers against R (gas phase, electronic energies; products apart; closed-shell steps only; lowest routes found; ±0.4 kcal/mol)

R = isopropyl: CC(C)C(C)N → CC(=N)C(C)C.[H][H]

| R | barrier relative to R = H (kcal/mol) | reaction energy (kcal/mol) |
|---|---|---|
| H | 0.0 | 28.9 |
| trimethylsilyl | -3.7 | 27.6 |
| isopropyl | -4.2 | 26.8 |
| tert-butyl | -5.2 | 27.0 |
| methyl | -3.5 | 26.9 |
| amino | -22.0 | 18.6 |
(R = H: 104.8 kcal/mol)